Computed reactions, easiest found (gas phase, no zero-point energy; machine-learned potential, ±2 kJ/mol)

OCC1C=C[NH+]=C1

| product | barrier (kJ/mol) | reaction energy (kJ/mol) |
|---|---|---|
| OCC1=C[NH+]=CC1 | 91 | -8 |
| O[C@H]1[C@@H]2C=[NH+]C[C@H]12 | 195 | 26 |
| OCC1C=[N+]=CC1 | 319 | 137 |
| C=C1[NH+]=CC1CO | 360 | 122 |